Hydrogen shift: 5 computed examples (gas phase, electronic energies; closed-shell steps only; from a machine-learned potential, ±0.5 kcal/mol)

reaction energy in kcal/mol
C1=C2CNOCN12 | [CH-]1ONCC2=[N+]1C2 | 0
CCC1=NN(C)CC1 | CCC1=CC[NH+](C)[N-]1 | +37
OC(=S)[C@]12CO[C@H](C1)NN2 | OC(=S)[C@]12[CH-]O[C@H](C1)N[NH2+]2 | +70
CN1CNC(S)C1 | C[NH+]1CN[C-](S)C1 | +62
O=C1CC2=C1OCO2 | O=C1CC2=[O+][CH-]OC12 | +28